Isomers, calculated energies in kcal/mol (electronic energies, gas phase; best shapes found; from a machine-learned potential, ±0.6 kcal/mol)

isomer,energy
CCc1c[bH-]cc[s+]1,0.0
C=CC1BS/C1=C/C,19.0
BC1=C/C(=C\C)SC1,23.8
C/C=C1/SC[C@@H]2B[C@H]12,43.4